Computed barriers and reaction energies (gas phase, no zero-point energy; reactants and products apart; closed-shell steps only; ±0.6 kcal/mol)

reactant: C[N:2](C)C(CO)[CH2:1]O
product: C[NH+:2](C)C(CO)[CH-:1]O
bonds: broken C1–H3; formed N2–H3
barrier: 68.1 kcal/mol
reaction energy: 65.3 kcal/mol

reactant: CN(C)[CH:3](CO)[CH2:2][OH:1]
product: CN(C)[C:3](CO)=[CH2:2].[OH2:1]
bonds: broken O1–C2, C3–H4; formed O1–H4
barrier: 74.2 kcal/mol
reaction energy: 6.9 kcal/mol

reactant: C[N:2](C(CO)C[OH:1])[CH3:3]
product: C[NH:2]C(CO)C[O:1][CH3:3]
bonds: broken O1–H4, N2–C3; formed O1–C3, N2–H4
barrier: 82.0 kcal/mol
reaction energy: 2.5 kcal/mol

reactant: CN(C)[CH:3](CO)[CH2:2][OH:1]
product: CN(C)[CH2:3]CO.[O:1]=[CH2:2]
bonds: broken O1–H4, C2–C3; formed C3–H4
barrier: 92.9 kcal/mol
reaction energy: 18.1 kcal/mol

reactant: CN(C(CO)[CH2:2][OH:1])[CH3:3]
product: CN1C(CO)[CH2:2][CH2:3]1.[OH2:1]
bonds: broken O1–C2, C3–H4; formed O1–H4, C2–C3
barrier: 101.4 kcal/mol
reaction energy: 8.5 kcal/mol

reactant: CN(C)C([CH2:1]O)[CH2:2][OH:3]
product: CN(C)[C@@H]1[C@@H:1](O)[CH2:2]1.[OH2:3]
bonds: broken C1–H4, C2–O3; formed C1–C2, O3–H4
barrier: 102.0 kcal/mol
reaction energy: 17.3 kcal/mol

* * *

reactant: OCC(C[OH:1])C[C:2]#[N:3]
product: OCC1C[O:1][C:2](=[NH:3])C1
bonds: broken O1–H4; formed O1–C2, N3–H4
barrier: 63.3 kcal/mol
reaction energy: -4.2 kcal/mol

reactant: N#CC[CH:3](CO)[CH2:2][OH:1]
product: N#CC[C:3](CO)=[CH2:2].[OH2:1]
bonds: broken O1–C2, C3–H4; formed O1–H4
barrier: 71.8 kcal/mol
reaction energy: 11.6 kcal/mol

reactant: N#CC[CH:1](CO)[CH2:2][OH:3]
product: N#CC[CH2:1]CO.[CH2:2]=[O:3]
bonds: broken C1–C2, O3–H4; formed C1–H4
barrier: 95.7 kcal/mol
reaction energy: 19.0 kcal/mol

* * *

reactant: C1O[CH:5]=N[CH:4]1[Cl:3].ClCCN=[C:2]=[CH2:1]
product: ClCC/N=[C:2](/[CH2:1][CH:5]1N=[CH:4]CO1)[Cl:3]
bonds: broken Cl3–C4; formed C1–C5, C2–Cl3
barrier: 22.9 kcal/mol
reaction energy: -30.9 kcal/mol

reactant: C=[C:1]=N[CH2:2]CCl.ClC1CO[CH:3]=[N:4]1
product: C=[C:1](/N=[CH:2]/CCl)[N:4]1C(Cl)CO[CH2:3]1
bonds: broken C2–H5; formed C1–N4, H5–C3
barrier: 35.8 kcal/mol
reaction energy: -16.4 kcal/mol

reactant: C=[C:1]=N[CH2:2]CCl.ClC1CO[CH:3]=[N:4]1
product: C=[C:1](/N=[CH:2]/CCl)[C@H:3]1OC[C@H](Cl)[NH:4]1
bonds: broken C2–H5; formed C1–C3, H5–N4
barrier: 38.6 kcal/mol
reaction energy: -18.9 kcal/mol

* * *

reactant: COC(C)N=[NH:2].NSC([SiH3])=[CH2:1]
product: COC(C)[N-][NH:2][CH2:1]/C([SiH3])=[S+]\N
bonds: formed C1–N2
barrier: 22.5 kcal/mol
reaction energy: 17.6 kcal/mol

reactant: CO[CH:3](C)N=[NH:4].NS[C:2]([SiH3])=[CH2:1]
product: CO/[C:3](C)=N\[NH:4][C:2]([SiH3])(SN)[CH3:1]
bonds: broken C3–H5; formed C1–H5, C2–N4
barrier: 30.1 kcal/mol
reaction energy: -29.1 kcal/mol

reactant: CO[CH:3](C)N=[NH:4].NS[C:2]([SiH3])=[CH2:1]
product: CO/[C:3](C)=N\[NH:4][CH2:1][CH:2]([SiH3])SN
bonds: broken C3–H5; formed C1–N4, C2–H5
barrier: 35.9 kcal/mol
reaction energy: -26.8 kcal/mol